Isomers by computed energy, kcal/mol (electronic energies, gas phase; best shapes found; ±0.7 kcal/mol)

CC(=O)OC1(Br)CN/C1=C/O  0.0
C=C1O[C@]2(Br)CN[C@]2(CO)O1  11.4
C[C@@]1(O)O[C@]2(Br)CN=C2[C@H]1O  20.1

CCC1(NC)N=C(C)CS1  0.0
CC/C(=N\C(C)=C/S)NC  10.3
C=C1CSC(CC)(NC)N1  10.7
CCC(/N=C(/C)CS)=N/C  14.2
C/C=C(/N=C(/C)CS)NC  22.0

C=C=CC=C=S  0.0
C=C1CC1=C=S  12.1
C#CCC#CS  18.7
S=C1CC2=C1C2  61.4

C[C@H](N)[C@@H]1CC=NC[C@@H]1C  0.0
C=C1CNCC[C@H]1[C@H](C)N  8.4
CC(C)=C(CC=N)C(C)N  13.1
C=C(C)[C@@H](CC=N)[C@H](C)N  13.4

C[C@@H](NO)[C@H]1CC(=O)O[C@@H]1C  0.0
CC(=O)[C@@H](CC=O)[C@@H](C)NO  16.2
C=C([C@@H](C)N(O)C=O)[C@@H](C)O  20.6
C=C([C@@H](C)NO)[C@@H](C)OC=O  23.1

CS(=O)COCC(N)=O  0.0
CS(=O)COCC(=N)O  12.8
CS(=O)CO/C=C(/N)O  18.3
CS(=O)CO/C=C(\N)O  23.4
C[S+](O)[CH-]OCC(N)=O  27.5
[CH2-][S+](O)COCC(N)=O  27.6
C[S+]1[CH-]OCC(N)(O)O1  52.0